Calculated relative energies of isomers, kJ/mol (electronic energies, gas phase; best shapes found; from a machine-learned potential, ±2 kJ/mol)

C/C=C(\N)C(=N)O  0
CC(O)C(=N)C=N  52
C[C@H]1O[C@]1(N)C=N  105
CC(O)C(N)=C=N  121
CC1OC(N)=C1N  125